Loss of hydrogen bromide, calculated reaction energy and barrier (gas phase, electronic energies; products apart; closed-shell steps only; from a machine-learned potential, ±0.6 kcal/mol)

(reaction energy, barrier; kcal/mol)
- OC/C(Br)=C\Br → Br.OC=C=CBr: 29.4, 72.2
- C=C=CC(N)(Br)C=N → Br.C#C/C=C(\N)C=N: 9.7, 57.9
- NC(=O)C(CBr)CC=O → Br.C=C(CC=O)C(N)=O: 22.4, 60.3
- ClC1C=C(CBr)CCC1 → Br.C=C1C=C(Cl)CCC1: 17.1, 53.6
- O=CCC(Br)CCCl → Br.O=C/C=C\CCCl: 20.6, 59.7
- C=C(NC)C(C)(Br)SS → Br.C=C(NC)C(C)=S=S: 18.2, 26.7
- N[C@]1(Br)SC[C@H](S)C1=O → Br.N=C1SCC(S)C1=O: 15.1, 21.6
- O=CCC(Br)CB(O)O → Br.O=CC/C=C/B(O)O: 21.1, 50.0
- CN(C)CC(Br)CC=O → Br.CN(C)/C=C/CC=O: 16.2, 54.9
- OCC=C=C(O)Br → Br.O=C=C=CCO: 6.2, 31.5
- BrCCC1=CS1 → Br.C=CC1=CS1: 16.7, 58.8
- CC(C)[C@](O)(C(=O)F)[C@H](O)Br → Br.CC(C)C(O)(C=O)C(=O)F: 14.8, 33.9